Calculated start, saddle point and product (gas phase, electronic energies; ±0.7 kcal/mol)

CS/C(N)=C(/C)C(C)Br → C/C=C(\C)C(=[NH2+])SC.[Br-] (dissociation)

Reactant (Å):
C 0.569 -1.836 -2.474
S 1.143 -1.866 -0.758
C 1.022 -0.149 -0.362
N 1.842 0.659 -1.155
C 0.211 0.335 0.603
C 0.272 1.784 1.002
C -0.794 -0.521 1.288
C -2.200 0.042 1.283
Br -0.244 -0.782 3.181
H 1.129 -1.106 -3.050
H 0.744 -2.831 -2.876
H -0.494 -1.610 -2.515
H 2.739 0.240 -1.351
H 1.930 1.613 -0.842
H -0.104 1.910 2.016
H -0.322 2.420 0.342
H 1.297 2.156 0.996
H -0.774 -1.529 0.887
H -2.535 0.138 0.248
H -2.238 1.025 1.750
H -2.881 -0.617 1.815

Transition state (Å), 20 kcal/mol above it:
C -0.091 -1.847 -2.209
S 1.400 -1.746 -1.197
C 1.266 -0.186 -0.455
N 2.421 0.412 -0.193
C 0.063 0.418 -0.020
C 0.035 1.911 0.158
C -0.765 -0.400 0.708
C -1.999 0.054 1.404
Br 0.846 -0.349 2.938
H -0.106 -1.039 -2.934
H -0.014 -2.802 -2.723
H -0.986 -1.834 -1.599
H 3.285 -0.022 -0.473
H 2.442 1.020 0.617
H -0.975 2.293 0.027
H 0.680 2.408 -0.564
H 0.363 2.166 1.171
H -0.594 -1.467 0.662
H -2.834 0.023 0.695
H -1.902 1.067 1.782
H -2.223 -0.605 2.236

Product (Å), at +7 kcal/mol:
C -0.069 -1.521 -2.366
S 1.335 -1.801 -1.268
C 1.272 -0.467 -0.152
N 2.379 -0.116 0.412
C 0.026 0.241 0.190
C 0.114 1.739 0.243
C -1.034 -0.512 0.520
C -2.342 -0.026 1.042
Br 2.513 1.439 2.981
H -0.104 -0.483 -2.679
H 0.130 -2.152 -3.230
H -1.005 -1.815 -1.905
H 3.235 -0.586 0.146
H 2.416 0.530 1.318
H -0.874 2.186 0.298
H 0.612 2.119 -0.649
H 0.697 2.051 1.113
H -0.923 -1.590 0.456
H -3.161 -0.387 0.417
H -2.397 1.056 1.102
H -2.505 -0.428 2.043

Bond lengths, start to saddle to product (Å; atoms in order): C7-Br9 1.99, 2.75, 4.74


COCc1ccc(P(C)C)o1 → C=C1CC=C(P(C)C)O1.C=O (loss of formaldehyde)

Reactant (Å):
C -1.400 1.033 -1.214
C -0.495 1.951 -0.599
C 0.199 1.250 0.341
O -0.231 -0.054 0.345
C -1.198 -0.166 -0.605
P 1.487 1.792 1.483
C 2.698 0.429 1.257
C 0.742 1.250 3.074
C -1.794 -1.514 -0.801
O -0.899 -2.454 -1.357
C -0.556 -2.146 -2.691
H -2.103 1.227 -2.006
H -0.365 2.996 -0.816
H 2.231 -0.551 1.350
H 3.474 0.531 2.016
H 3.166 0.514 0.279
H 1.485 1.369 3.863
H 0.419 0.210 3.041
H -0.109 1.885 3.312
H -2.102 -1.929 0.157
H -2.680 -1.405 -1.436
H 0.097 -2.940 -3.040
H -1.450 -2.108 -3.324
H -0.034 -1.189 -2.763

Transition state (Å), 58 kcal/mol above it:
C -1.339 0.661 -1.304
C -0.300 1.548 -0.805
C 0.205 0.977 0.313
O -0.459 -0.183 0.626
C -1.470 -0.342 -0.300
P 1.573 1.535 1.365
C 2.631 0.034 1.264
C 0.807 1.242 3.009
C -2.107 -1.533 -0.450
O -0.909 -2.286 -1.996
C -0.464 -1.374 -2.790
H -2.173 0.984 -1.910
H 0.045 2.466 -1.246
H 2.067 -0.874 1.470
H 3.437 0.132 1.990
H 3.071 -0.032 0.271
H 1.570 1.380 3.774
H 0.391 0.240 3.091
H 0.019 1.974 3.180
H -1.947 -2.335 0.251
H -2.960 -1.587 -1.102
H 0.621 -1.204 -2.804
H -0.962 -1.255 -3.761
H -0.765 -0.191 -2.270

Product (Å), at +21 kcal/mol:
C -1.769 0.936 -1.479
C -0.549 1.719 -1.083
C 0.059 1.104 -0.068
O -0.598 -0.064 0.317
C -1.699 -0.223 -0.511
P 1.566 1.586 0.816
C 2.491 0.002 0.675
C 0.951 1.415 2.539
C -2.491 -1.283 -0.387
O 0.779 -3.420 -2.038
C 0.576 -2.440 -1.367
H -2.689 1.509 -1.351
H -0.213 2.637 -1.534
H 1.894 -0.847 1.006
H 3.392 0.067 1.285
H 2.794 -0.148 -0.359
H 1.799 1.505 3.218
H 0.459 0.458 2.701
H 0.255 2.224 2.757
H -2.308 -2.030 0.368
H -3.339 -1.395 -1.042
H 0.258 -2.503 -0.317
H 0.701 -1.423 -1.773
H -1.736 0.596 -2.514

Bond lengths, start to saddle to product (Å; atoms in order): C9-O10 1.41, 2.10, 4.24; C11-H24 1.09, 1.33, 3.99; C1-H24 3.03, 1.41, 1.09


COCCOC(C)=O.[F-] → C=C([O-])OCCOC.F (hydrogen transfer between molecules)

Reactant (Å):
C -0.027 0.512 2.797
C -0.799 0.940 1.598
O -1.982 1.182 1.567
O -0.002 1.019 0.511
C -0.666 0.683 -0.705
C 0.357 0.681 -1.816
O 1.444 -0.191 -1.644
C 1.034 -1.543 -1.448
H -0.565 0.759 3.708
H 0.039 -0.573 2.648
H 0.972 0.943 2.796
H -1.116 -0.299 -0.544
H -1.442 1.417 -0.937
H 0.790 1.677 -1.925
H -0.182 0.436 -2.747
H 1.948 -2.134 -1.454
H 0.406 -1.865 -2.290
H 0.491 -1.684 -0.501
F -0.617 -1.723 1.047

Transition state (Å), 5 kcal/mol above it:
C -0.132 0.382 2.679
C -0.867 0.860 1.545
O -2.071 1.014 1.414
O -0.038 1.020 0.439
C -0.695 0.812 -0.792
C 0.342 0.793 -1.894
O 1.427 -0.083 -1.701
C 1.043 -1.390 -1.310
H -0.659 0.526 3.617
H -0.051 -0.946 2.318
H 0.905 0.702 2.693
H -1.248 -0.127 -0.752
H -1.420 1.604 -1.004
H 0.785 1.783 -2.003
H -0.185 0.545 -2.829
H 1.944 -1.997 -1.354
H 0.306 -1.805 -2.010
H 0.645 -1.426 -0.294
F 0.054 -2.037 1.900

Product (Å), at +4 kcal/mol:
C -0.133 0.508 2.710
C -0.864 0.831 1.554
O -2.080 0.916 1.379
O -0.025 0.976 0.431
C -0.688 0.802 -0.796
C 0.340 0.821 -1.906
O 1.414 -0.087 -1.768
C 1.011 -1.388 -1.396
H -0.659 0.647 3.646
H -0.000 -1.131 2.413
H 0.921 0.756 2.697
H -1.254 -0.132 -0.791
H -1.413 1.602 -0.982
H 0.801 1.806 -1.962
H -0.192 0.631 -2.851
H 1.899 -2.015 -1.451
H 0.258 -1.783 -2.089
H 0.618 -1.420 -0.379
F 0.131 -2.105 2.204

Changing bonds at start, saddle and product (Å; atoms numbered as listed): C1-H10 1.10, 1.38, 1.67; H10-F19 2.08, 1.17, 1.00